Calculated reactions, lowest barriers found (gas phase, no zero-point energy; relative to separate molecules; products apart, ions in contact; closed-shell steps only)

From C=C1OC1(C)N.CC1=C(Cl)ON1

| product | barrier (kcal/mol) | reaction energy (kcal/mol) |
|---|---|---|
| C=C([O-])C(C)=[NH2+].CC(=N)C(=O)Cl | 11.7 ± 2.2 | -76.2 ± 0.8 |

---

From COC[OH+]CC1CS1

| product | barrier (kcal/mol) | reaction energy (kcal/mol) |
|---|---|---|
| C=O.C[OH+]CC1CS1 | 57.8 ± 0.6 | -0.9 ± 0.6 |

---

From C=C/C(=C/N)C(N)=O

| product | barrier (kcal/mol) | reaction energy (kcal/mol) |
|---|---|---|
| C=C/C(C=N)=C(\N)O | 12.5 ± 0.6 | +12.0 ± 0.6 |

---

From CN1C[C@@H]2CC[C@@]1(Cl)C2=O

| product | barrier (kcal/mol) | reaction energy (kcal/mol) |
|---|---|---|
| C=NCC1CCC(Cl)=C1O | 54.9 ± 0.7 | +4.3 ± 0.7 |

---

From C[C@@]1(N)OCC[C@]1(N)F

| product | barrier (kcal/mol) | reaction energy (kcal/mol) |
|---|---|---|
| CC1(N)OCCC1=N.F | 42.4 ± 0.7 | +15.8 ± 0.6 |
| CC(=N)C(N)(F)CCO | 58.5 ± 0.6 | +10.0 ± 0.6 |
| CCOC(C)(N)C(=N)F | 102.7 ± 0.6 | +16.3 ± 0.6 |

---

From CNC1=CPCCC1

| product | barrier (kcal/mol) | reaction energy (kcal/mol) |
|---|---|---|
| C/N=C1\CCCPC1 | 59.9 ± 0.6 | -0.4 ± 0.6 |
| C=C.C=C(C=P)NC | 62.2 ± 0.6 | +50.0 ± 0.6 |
| C[NH2+]C1=[C-]PCCC1 | 69.8 ± 0.6 | +62.0 ± 0.6 |
| C=CCC(C=P)NC | 88.6 ± 0.6 | +35.4 ± 0.6 |
| C=P/C=C(\CC)NC | 90.6 ± 2.1 | +16.1 ± 0.6 |

---

From NCC=S.OC/C=C/CO

| product | barrier (kcal/mol) | reaction energy (kcal/mol) |
|---|---|---|
| NCCSC(/C=C\O)CO | 20.8 ± 0.7 | -28.3 ± 0.7 |
| N/C=C\SC(CO)CCO | 25.0 ± 0.7 | -32.0 ± 0.7 |
| C=N.OC[C@@H]1C(S)[C@H]1CO | 41.4 ± 0.7 | +4.8 ± 0.7 |

---

From N[C@@]1(F)C[C@H]2CCCN[C@]21F

| product | barrier (kcal/mol) | reaction energy (kcal/mol) |
|---|---|---|
| F.N[C@@]1(F)C[C@H]2CCCN=C21 | 42.5 ± 0.8 | +18.2 ± 0.8 |
| [NH3+][C-](F)CC1CCCN=C1F | 69.8 ± 0.8 | +54.5 ± 0.8 |
| C=CC[C@@H]1C[C@@](N)(F)[C@@]1(N)F | 78.1 ± 0.8 | +12.6 ± 0.8 |
| N=C(F)C[C@H]1CCCN[C@@H]1F | 91.3 ± 0.8 | -7.0 ± 0.8 |
| N/C(F)=C/C1CCC[NH2+][C-]1F | 92.5 ± 0.8 | +61.5 ± 0.8 |
| NC1(F)CC2CCC[NH+]2[C-]1F | 96.7 ± 2.1 | +40.1 ± 0.8 |

---

From CNC(/C=C(/O)CO)NC

| product | barrier (kcal/mol) | reaction energy (kcal/mol) |
|---|---|---|
| CN.CN/C=C/C(=O)CO | 49.2 ± 0.7 | -5.6 ± 0.7 |
| CNC(CC(O)C=O)NC | 56.4 ± 0.7 | -11.9 ± 0.7 |
| C/N=C/C=C(/O)CO.CN | 60.6 ± 0.7 | +6.5 ± 0.7 |
| C/N=C/NC.C=C(O)CO | 67.8 ± 0.7 | +4.5 ± 0.7 |

---

From C=C(Cl)C#CC.O=C1NC(O)O1

| product | barrier (kcal/mol) | reaction energy (kcal/mol) |
|---|---|---|
| CC1=C=C(Cl)C[C@@]2(N[C@H](O)O2)O1 | 51.0 ± 0.8 | +15.7 ± 0.8 |
| CC1=C=C(Cl)CO[C@@]12N[C@@H](O)O2 | 51.9 ± 0.9 | +21.8 ± 0.9 |
| C=C(Cl)/C(=C\C)OC1NC(=O)O1 | 53.3 ± 0.8 | -24.4 ± 0.8 |

---

From C/[O+]=C1\CCC1C(C)=O

| product | barrier (kcal/mol) | reaction energy (kcal/mol) |
|---|---|---|
| COC1=CCC1C(C)=[OH+] | 16.0 ± 0.4 | +6.3 ± 0.4 |
| CO[C@@]12C[C@@H]1[C@@H]2C(C)=[OH+] | 35.7 ± 0.4 | +33.2 ± 0.4 |

---

From C=C/C(Cl)=C(/C)SNN

| product | barrier (kcal/mol) | reaction energy (kcal/mol) |
|---|---|---|
| C=CC(Cl)C(C)=S.N=N | 39.5 ± 0.7 | +15.9 ± 0.7 |
| CC1(SNN)CC=C1Cl | 45.9 ± 0.6 | +8.2 ± 0.6 |
| CC1=C(Cl)C(C)N(N)S1 | 57.3 ± 0.6 | -15.0 ± 0.6 |